Calculated reaction energies (gas phase, no zero-point energy; reactants and products apart; machine-learned potential, ±0.6 kcal/mol)

CN=C=C(C)C(C)(C)O

| product | reaction energy (kcal/mol) | kind |
|---|---|---|
| CC#CNC.CC(C)=O | 24.5 | loss of acetone |
| CC(C)=O.CC=C=NC | 12.0 | loss of acetone |
| C=C(C)C(C)=C=NC.O | 11.3 | loss of water |
| C=C(C)O.CC#CNC | 35.5 |  |
| C.CN=C=C(C)C(C)=O | 1.9 | loss of methane |

O=C1[C@H](F)[C@@]1(O)P

| product | reaction energy (kcal/mol) | kind |
|---|---|---|
| O=C(P)/C(O)=C/F | -38.4 |  |

CC/C(C)=C(/S)SC1NO1

| product | reaction energy (kcal/mol) | kind |
|---|---|---|
| CCC(C)(OC=N)C(=S)S | -54.4 |  |
| CCC(C)(NC=O)C(=S)S | -70.6 |  |
| CC/C(C)=C(/S)SNC=O | -58.3 |  |

CC(=O)C1C=C1.CN1[SiH2]C1=O

| product | reaction energy (kcal/mol) | kind |
|---|---|---|
| CN1[SiH]=C1OC(C)(O)C1C=C1 | 13.1 | addition |

C[C@H]1[SiH2]N2[C]OC(N)=C[C@@H]12

| product | reaction energy (kcal/mol) | kind |
|---|---|---|
| [C-]#[N+][SiH2]C(C)/C=C/C(N)=O | -50.3 |  |
| CC(/C=C\C(N)=O)[SiH2]C#N | -55.2 |  |
| C[C@H]1[SiH2]N([C]O)[C@H]1C=C=N | 15.2 |  |
| C[C@H]1[SiH-][N+]2=COC(N)=C[C@@H]12 | -4.1 | hydrogen shift |

C#C[C@]1(F)O[C@@H]1N

| product | reaction energy (kcal/mol) | kind |
|---|---|---|
| C#CC(O)(F)C=N | -12.7 |  |
| C=C=C(F)OC=N | -5.2 |  |
| NC=C=C(F)C=O | -16.3 |  |
| NC1OC=C=C1F | 14.8 | [1,3] shift of a group |